Calculated reactions (gas phase, electronic energies; reactants and products apart)

reactant: C=C=[C:1]1[C@H:2]2[CH2:3][C@@:4]12C
product: C=C=[C:1]=[C:4](C)[CH:2]=[CH2:3]
bonds: broken C1–C2, C3–C4
reaction energy: -28.0 ± 0.3 kcal/mol
barrier: 42.0 ± 0.3 kcal/mol

reactant: C=[C:1]=C1[C@@H:2]2C[C@:3]12[CH3:4]
product: C=[CH:1]C1=[CH:2]C[C:3]1=[CH2:4]
bonds: broken C2–C3, C4–H5; formed C1–H5
reaction energy: -38.0 ± 0.3 kcal/mol
barrier: 50.4 ± 0.3 kcal/mol

* * *

reactant: C[C@@H:2](C=[CH2:1])[C@@:3](C)(Br)C=[NH:4]
product: C/[CH:2]=C/[CH2:1][NH:4]/C=[C:3](\C)Br
bonds: broken C2–C3; formed C1–N4
reaction energy: 8.5 ± 0.6 kcal/mol
barrier: 43.4 ± 0.6 kcal/mol

reactant: C=C[C@H](C)[C@@:1](C=N)([CH3:2])[Br:3]
product: C=CC(C)[C:1](C=N)=[CH2:2].[BrH:3]
bonds: broken C1–Br3, C2–H4; formed Br3–H4
reaction energy: 18.3 ± 0.6 kcal/mol
barrier: 48.3 ± 0.7 kcal/mol

reactant: C=C[C@H](C)[C@@:1](C)([Br:2])[CH:3]=N
product: C=CC(C)[C:1](C)=[C:3]=N.[BrH:2]
bonds: broken C1–Br2, C3–H4; formed Br2–H4
reaction energy: 26.6 ± 0.7 kcal/mol
barrier: 59.7 ± 0.7 kcal/mol

reactant: C[C@@H:2](C=[CH2:1])[C@@:3](C)(Br)[CH:4]=N
product: C/[CH:2]=C/[CH3:1].C[C:3](Br)=[C:4]=N
bonds: broken C2–C3, C4–H5; formed C1–H5
reaction energy: 32.5 ± 0.6 kcal/mol
barrier: 73.2 ± 0.7 kcal/mol

* * *

reactant: C[C@H]1C[CH:4]=C=[C:3](C)[C@@H:2]1[NH:1]C
product: CC(C[CH2:4]C#[C:3]C)/[CH:2]=[N:1]/C
bonds: broken N1–H5, C2–C3; formed C4–H5
reaction energy: -15.0 ± 0.7 kcal/mol
barrier: 35.5 ± 0.7 kcal/mol

reactant: CC1=[C:2]=[CH:3]C[C@H](C)[C@H]1[NH:1]C
product: CC1=[CH:2][C@@H:3]2C[C@H](C)[C@H]1[N:1]2C
bonds: broken N1–H4; formed N1–C3, C2–H4
reaction energy: -39.4 ± 0.7 kcal/mol
barrier: 83.8 ± 0.7 kcal/mol

* * *

reactant: CC1=[C:1](O)ON1C.S=[N:2]CCS
product: CC1=[N+](C)O[C:1]1(O)[N:2]([S-])CCS
bonds: formed C1–N2
reaction energy: -17.1 ± 2.2 kcal/mol
barrier: 1.2 ± 2.2 kcal/mol

* * *

reactant: CN1CC[C@H:1]2[O:2][O:3][C@H:4]2C1
product: CN(CC[CH:1]=[O:2])C[CH:4]=[O:3]
bonds: broken C1–C4, O2–O3
reaction energy: -59.6 ± 0.6 kcal/mol
barrier: 23.8 ± 2.1 kcal/mol

reactant: CN1CC[C@H]2O[O:1][C@H:2]2[CH2:3]1
product: CN1CCC(O[OH:1])[CH:2]=[CH:3]1
bonds: broken O1–C2, C3–H4; formed O1–H4
reaction energy: -12.3 ± 0.6 kcal/mol
barrier: 63.3 ± 0.7 kcal/mol

reactant: CN1C[C@@H]2O[O:3][C@@H:2]2[CH2:1]C1
product: CN1CC(O[OH:3])[CH:2]=[CH:1]C1
bonds: broken C1–H4, C2–O3; formed O3–H4
reaction energy: -6.5 ± 0.6 kcal/mol
barrier: 63.8 ± 0.7 kcal/mol

* * *

reactant: C/C(Br)=N/C[NH2:3].C/N=C(\C)[CH:1]=[O:2]
product: C/N=C(\C)[CH:1]([OH:2])[NH:3]C/N=C(/C)Br
bonds: broken N3–H4; formed C1–N3, O2–H4
reaction energy: -14.1 ± 0.8 kcal/mol
barrier: 31.2 ± 0.8 kcal/mol

reactant: C/N=C(\C)[CH:1]=[O:2].C/[C:3](Br)=N/[CH2:4]N
product: C/N=C(\C)[CH2:1][O:2][C:3](C)(Br)/N=[CH:4]/N
bonds: broken C4–H5; formed C1–H5, O2–C3
reaction energy: -17.3 ± 0.8 kcal/mol
barrier: 34.3 ± 0.8 kcal/mol

reactant: C/N=C(\C)[CH:1]=[O:2].C/[C:3](Br)=N/[CH2:4]N
product: C/N=C(\C)[C@H:1]([OH:2])[C@@:3](C)(Br)/N=[CH:4]/N
bonds: broken C4–H5; formed C1–C3, O2–H5
reaction energy: -23.0 ± 0.8 kcal/mol
barrier: 34.8 ± 0.8 kcal/mol

reactant: C/[C:3](Br)=[N:4]/CN.C/[N:1]=C(/C=O)[CH3:2]
product: C[N:1](C(C=O)=[CH2:2])[N:4](CN)[CH:3](C)Br
bonds: broken C2–H5; formed N1–N4, H5–C3
reaction energy: 13.0 ± 0.8 kcal/mol
barrier: 59.9 ± 0.9 kcal/mol

reactant: C/N=C(\C)[CH:1]=[O:2].NC/N=C(\Br)[CH3:3]
product: C/N=C(\C)[CH:1]([OH:2])[CH2:3]/C(Br)=N/CN
bonds: broken C3–H4; formed C1–C3, O2–H4
reaction energy: -12.3 ± 0.8 kcal/mol
barrier: 79.6 ± 0.9 kcal/mol

* * *

reactant: O=[C:1]1[O:2]/C(=C\CCl)CC[SiH2:3]1
product: ClC/C=C1/CC[SiH2:3][O:2]1.[O+]#[C-:1]
bonds: broken C1–O2, C1–Si3; formed O2–Si3
reaction energy: -18.3 ± 0.7 kcal/mol
barrier: 22.4 ± 0.7 kcal/mol

reactant: O=C1O/C(=C\[CH2:1][Cl:2])[CH2:3]C[SiH2]1
product: O=C1OC(C=[CH2:1])=[CH:3]C[SiH2]1.[ClH:2]
bonds: broken C1–Cl2, C3–H4; formed Cl2–H4
reaction energy: 15.6 ± 0.7 kcal/mol
barrier: 50.2 ± 0.7 kcal/mol

reactant: Cl[CH2:4]/C=[C:3]1/CC[SiH2][C:2](=[O:1])O1
product: Cl/[CH:4]=C/[C@:3]12CC[SiH2][C@@:2]1([OH:1])O2
bonds: broken C4–H5; formed O1–H5, C2–C3
reaction energy: 22.6 ± 0.7 kcal/mol
barrier: 50.8 ± 0.7 kcal/mol

reactant: O=[C:1]1[O:2]/C(=C\CCl)CC[SiH2:3]1
product: O=[C:1]=[SiH:3]CC/C(=C/CCl)[OH:2]
bonds: broken C1–O2, Si3–H4; formed O2–H4
reaction energy: 30.1 ± 0.7 kcal/mol
barrier: 60.0 ± 0.7 kcal/mol

reactant: ClC/C=C1/CC[SiH2:2]C(=[O:1])O1
product: ClC/C=C1/CC[SiH:2]=C([OH:1])O1
bonds: broken Si2–H3; formed O1–H3
reaction energy: 38.0 ± 0.7 kcal/mol
barrier: 65.3 ± 0.7 kcal/mol

* * *

reactant: SC/N=[C:1]1/[NH:2][CH2:3][S:4]1
product: SCN=[C:1]=[NH:2].[CH2:3]=[S:4]
bonds: broken C1–S4, N2–C3
reaction energy: 25.8 ± 0.5 kcal/mol
barrier: 38.1 ± 0.5 kcal/mol

* * *

reactant: CSCN=[C:1]=O.C[S+](C)[CH2-:2]
product: CSC/N=[C:1](/[O-])[CH2:2][S+](C)C
bonds: formed C1–C2
reaction energy: -18.1 ± 0.7 kcal/mol
barrier: 5.5 ± 0.7 kcal/mol

* * *

reactant: C=[C:1](C)[S:2]/C(C)=[N:3]/C
product: C=[C:1](C)[N:3](C)C(C)=[S:2]
bonds: broken C1–S2; formed C1–N3
reaction energy: -8.0 ± 0.6 kcal/mol
barrier: 44.5 ± 0.6 kcal/mol

reactant: C=[C:1]([CH3:2])[S:3]/C(C)=[N:4]/C
product: C=[C:1]=[CH2:2].CC(=[S:3])[NH:4]C
bonds: broken C1–S3, C2–H5; formed N4–H5
reaction energy: 23.3 ± 0.6 kcal/mol
barrier: 49.7 ± 0.6 kcal/mol

reactant: C/C([S:3][C:2](C)=[CH2:1])=[N:4]\C
product: CC(=[S:3])[NH:4]C.C[C:2]#[CH:1]
bonds: broken C1–H5, C2–S3; formed N4–H5
reaction energy: 21.9 ± 0.6 kcal/mol
barrier: 50.7 ± 0.6 kcal/mol

reactant: C/[C:3](SC(=[CH2:1])[CH3:2])=[N:4]\C
product: C[C:3]1([NH:4]C)SC(=[CH2:2])[CH2:1]1
bonds: broken C2–H5; formed C1–C3, N4–H5
reaction energy: 0.8 ± 0.6 kcal/mol
barrier: 50.9 ± 0.6 kcal/mol

* * *

reactant: N=C[CH:2](C#[N:1])[BH:3]O
product: N=C[CH:2]=C=[N:1][BH:3]O
bonds: broken C2–B3; formed N1–B3
reaction energy: 3.5 ± 0.5 kcal/mol
barrier: 38.2 ± 0.5 kcal/mol

reactant: OB[CH:2](C#[N:1])[CH:3]=[NH:4]
product: OB[CH:2]=C=[NH:1].[CH:3]#[N:4]
bonds: broken C2–C3, N4–H5; formed N1–H5
reaction energy: 27.1 ± 0.5 kcal/mol
barrier: 46.8 ± 0.5 kcal/mol

reactant: N#C[CH:1]([BH:2]O)[CH:3]=N
product: N#C[CH:1]=[C:3]=N.O[BH2:2]
bonds: broken C1–B2, C3–H4; formed B2–H4
reaction energy: 42.9 ± 0.5 kcal/mol
barrier: 65.7 ± 0.5 kcal/mol

reactant: N#CC([BH:1]O)[CH:2]=[NH:3]
product: N#C[C@@H]1[B:1](O)[C@@H:2]1[NH2:3]
bonds: broken B1–H4; formed B1–C2, N3–H4
reaction energy: 23.3 ± 0.5 kcal/mol
barrier: 71.3 ± 0.5 kcal/mol

reactant: N=C[CH:2](BO)C#[N:1]
product: N=C[C:2](BO)=C=[NH:1]
bonds: broken C2–H3; formed N1–H3
reaction energy: 15.9 ± 0.5 kcal/mol
barrier: 79.1 ± 0.5 kcal/mol

* * *

reactant: O=[N+]([O-])CO[P:1](O)(O)=[O:2].[SiH4:3]
product: O=[N+]([O-])CO[PH:1](O)(O)[O:2][SiH3:3]
bonds: broken Si3–H4; formed P1–H4, O2–Si3
reaction energy: -2.9 ± 0.7 kcal/mol
barrier: 29.9 ± 0.7 kcal/mol

reactant: [O-][N+:3](CO[P:1](O)(O)=[O:2])=[O:4].[SiH4:5]
product: O=[NH+:3]CO[P:1](O)(O)([O:2][SiH3:5])[O-:4]
bonds: broken N3–O4, Si5–H6; formed P1–O4, O2–Si5, N3–H6
reaction energy: -16.7 ± 0.8 kcal/mol
barrier: 47.4 ± 0.7 kcal/mol

reactant: O=P(O)(O)OC[N+:1](=O)[O-:2].[SiH4:3]
product: O=P(O)(O)OC[NH+:1]([O-])[O:2][SiH3:3]
bonds: broken Si3–H4; formed N1–H4, O2–Si3
reaction energy: -27.5 ± 0.7 kcal/mol
barrier: 51.0 ± 0.7 kcal/mol